Isomers by computed energy, kcal/mol (gas phase, electronic energies; best shapes found; ±0.7 kcal/mol)

CC1C=C(OCF)C(=O)N1  0.0
C=C/C=C(/OCF)C(N)=O  14.9
C/C=C/[C@]1(C(N)=O)O[C@@H]1F  16.8
NC1=C(OCF)C=CCO1  27.2
[O-]C1=C(OCF)C=CC[NH2+]1  39.9

---

C[C@H]1C(=S)C(C)(C)O[C@@H]1F  0.0
C=C(C)C(=S)[C@H](C)[C@H](O)F  15.7
C=C(C)[C@H]1SO[C@H](F)[C@H]1C  21.4